Calculated reactions, lowest barriers found (gas phase, electronic energies; products apart)

reactant: OC1CC=N1
product: C=C/N=C/O
reaction energy: -71 ± 1 kJ/mol
barrier: 97 ± 2 kJ/mol

reactant: OC1CC=N1
product: C=C/N=C\O
reaction energy: -59 ± 1 kJ/mol
barrier: 168 ± 1 kJ/mol

reactant: OC1CC=N1
product: N=CCC=O
reaction energy: -66 ± 1 kJ/mol
barrier: 212 ± 8 kJ/mol

reactant: OC1CC=N1
product: C#N.C=CO
reaction energy: 1 ± 1 kJ/mol
barrier: 273 ± 2 kJ/mol

reactant: OC1CC=N1
product: OC1=[NH+][CH-]C1
reaction energy: 166 ± 2 kJ/mol
barrier: 324 ± 2 kJ/mol